Calculated reaction path (gas phase, electronic energies; from a machine-learned potential, ±2 kJ/mol)

C/C=C(/F)N=C=S → C=C/C(F)=N\C=S ([1,5] hydrogen shift)

Reactant (Å):
C -1.4 -0.1 -0.3
C -0.5 -0.9 0.5
C 0.8 -0.7 0.7
F 1.5 -1.5 1.5
N 1.6 0.3 0.1
C 1.6 1.2 -0.6
S 1.8 2.5 -1.6
H -1.8 -0.7 -1.1
H -0.9 0.8 -0.8
H -2.2 0.3 0.3
H -0.9 -1.7 1.1

Transition state (Å), 186 kJ/mol above it:
C -1.2 -0.1 -0.3
C -0.6 -0.9 0.6
C 0.8 -0.8 0.6
F 1.5 -1.6 1.5
N 1.5 0.1 0.1
C 0.9 1.1 -0.6
S 1.2 2.1 -1.8
H -1.0 -0.1 -1.4
H -0.3 1.1 -0.2
H -2.2 0.2 -0.1
H -1.1 -1.4 1.4

Product (Å), at 62 kJ/mol:
C -1.5 -0.3 -0.3
C -0.6 -1.1 0.4
C 0.7 -0.7 0.7
F 1.3 -1.5 1.5
N 1.4 0.3 0.3
C 1.1 1.3 -0.5
S 1.3 1.4 -2.1
H -1.3 0.7 -0.6
H 0.7 2.2 0.0
H -2.5 -0.7 -0.4
H -0.9 -2.1 0.7

Bond lengths, start to saddle to product (Å; atoms in order): C1–H9 1.09, 1.47, 3.41; C6–H9 2.54, 1.29, 1.09


C/N=C1\NC(=C=N)COC1=O → C=C1N/C(=N\C)C(=O)OC1=N ([3,3] sigmatropic shift)

Reactant (Å):
C 2.5 1.3 0.8
N 1.2 1.4 1.4
C 0.2 0.7 0.8
N 0.4 -0.1 -0.3
C -0.7 -0.8 -0.8
C -0.7 -2.0 -1.3
N -0.6 -3.0 -2.0
C -2.0 -0.0 -0.6
O -2.2 0.3 0.8
C -1.1 0.7 1.5
O -1.3 1.1 2.6
H 2.9 0.3 0.8
H 3.2 2.0 1.3
H 2.4 1.7 -0.3
H 1.3 -0.3 -0.6
H -0.7 -3.9 -1.5
H -1.9 0.9 -1.2
H -2.9 -0.6 -0.9

Transition state (Å), 171 kJ/mol above it:
C 2.4 1.6 0.5
N 1.2 1.4 1.2
C 0.3 0.7 0.6
N 0.4 0.1 -0.7
C -0.7 -0.7 -1.0
C -0.8 -2.0 -0.4
N -0.8 -3.1 -0.2
C -1.9 -0.0 -1.2
O -2.0 0.9 0.7
C -1.1 0.3 1.2
O -1.1 -0.9 1.7
H 3.0 0.7 0.5
H 3.0 2.4 1.0
H 2.3 1.9 -0.6
H 1.3 -0.4 -0.8
H -1.0 -3.5 0.7
H -1.8 1.0 -1.6
H -2.8 -0.5 -1.3

Product (Å), at -101 kJ/mol:
C 2.0 2.2 0.3
N 1.0 1.6 1.3
C 0.3 0.7 0.9
N 0.3 0.1 -0.4
C -0.5 -0.9 -0.8
C -1.4 -1.5 0.2
N -2.1 -2.6 -0.0
C -0.5 -1.4 -2.1
O -0.9 0.6 2.9
C -0.7 0.2 1.8
O -1.5 -0.9 1.5
H 2.7 1.4 -0.1
H 2.6 2.9 0.8
H 1.5 2.6 -0.6
H 0.9 0.5 -1.1
H -2.6 -2.8 0.8
H 0.1 -0.9 -2.8
H -1.2 -2.2 -2.3

Changing bonds at start, saddle and product (Å; atoms numbered as listed): C8–O9 1.44, 2.15, 5.39; C6–O11 5.03, 2.38, 1.38


C#CCC(=C)C(C)OC#C → C#CC/C(=C/C)CC=C=O ([3,3] sigmatropic shift)

Reactant (Å):
C -3.1 0.2 1.5
C -2.5 -0.0 0.4
C -1.9 -0.3 -0.8
C -0.3 -0.3 -0.7
C 0.4 -1.3 -1.2
C 0.3 0.9 -0.1
C 1.6 1.4 -0.6
O 0.4 0.7 1.4
C 1.3 -0.3 1.7
C 2.0 -1.1 2.0
H -3.5 0.3 2.4
H -2.2 -1.2 -1.3
H -2.2 0.5 -1.5
H -0.1 -2.2 -1.6
H 1.5 -1.3 -1.1
H -0.4 1.7 -0.1
H 1.5 1.6 -1.7
H 2.4 0.6 -0.6
H 1.9 2.3 -0.1
H 2.7 -1.9 2.3

Transition state (Å), 71 kJ/mol above it:
C -2.9 0.4 1.5
C -2.4 -0.0 0.6
C -1.7 -0.5 -0.7
C -0.2 -0.2 -0.7
C 0.7 -1.2 -0.9
C 0.2 1.1 -0.3
C 1.6 1.7 -0.7
O 0.6 0.7 1.5
C 1.0 -0.5 1.6
C 1.3 -1.6 1.3
H -3.4 0.8 2.4
H -1.8 -1.6 -0.7
H -2.2 -0.1 -1.5
H 0.3 -2.2 -1.2
H 1.7 -1.0 -1.1
H -0.5 1.8 -0.0
H 1.5 2.0 -1.7
H 2.4 0.9 -0.6
H 1.8 2.5 -0.0
H 1.7 -2.6 1.5

Product (Å), at -171 kJ/mol:
C -2.6 -1.0 1.8
C -2.2 -0.7 0.7
C -1.8 -0.4 -0.6
C -0.3 -0.0 -0.7
C 0.6 -1.1 -0.2
C 0.1 1.1 -1.1
C 1.6 1.6 -1.2
O 0.8 1.2 2.4
C 1.0 0.3 1.8
C 1.2 -0.8 1.2
H -2.9 -1.3 2.8
H -2.0 -1.2 -1.3
H -2.3 0.5 -1.0
H 0.1 -2.1 -0.1
H 1.4 -1.3 -0.9
H -0.6 1.9 -1.4
H 1.8 1.9 -2.2
H 2.2 0.8 -0.9
H 1.7 2.5 -0.6
H 1.9 -1.5 1.7

Bond lengths, start to saddle to product (Å; atoms in order): C6–O8 1.47, 1.90, 3.60; C5–C10 3.62, 2.39, 1.51